Computed reactions and their energies (gas phase, electronic energies; reactants and products apart; closed-shell steps only)

{
 "reactant": "C#C/N=C1/CO1.C#CC1(N)CO1",
 "reactions_ev": [
  {
   "product": "N[C@@]1(C2=CC=C=N[C@@]23CO3)CO1",
   "reaction_energy": -2.04,
   "error": 0.04,
   "type": "[4+2] cycloaddition"
  }
 ]
}

---

{
 "reactant": "CC[C@@]1(CCl)C[C@H](N)[C@@H](S)C1",
 "reactions_ev": [
  {
   "product": "CCC(CCl)(CC=S)CCN",
   "reaction_energy": 0.97,
   "error": 0.03
  },
  {
   "product": "CC[C@@](C)(CCl)C[C@H](N)C=S",
   "reaction_energy": 0.84,
   "error": 0.03
  },
  {
   "product": "CCC(CCl)(CC=N)CCS",
   "reaction_energy": 0.66,
   "error": 0.03
  }
 ]
}

---

{
 "reactant": "NN=C=C1CCNC1",
 "reactions_ev": [
  {
   "product": "N=N/C=C1\\CCNC1",
   "reaction_energy": -0.48,
   "error": 0.02,
   "type": "[1,3] hydrogen shift"
  },
  {
   "product": "C=NCC(=C)/C=N\\N",
   "reaction_energy": -0.09,
   "error": 0.02
  },
  {
   "product": "C=C(/C=N\\N)CC=N",
   "reaction_energy": -0.4,
   "error": 0.02
  }
 ]
}

---

{
 "reactant": "C1[B-]23C[N+]12C3.Cn1ccn(F)c1=N",
 "reactions_ev": [
  {
   "product": "CN1/C=C\\N(F)B2CN(C2)CC1=N",
   "reaction_energy": -1.73,
   "error": 0.04
  },
  {
   "product": "CN1CB(Cn2ccn(F)c2=N)C1",
   "reaction_energy": -1.18,
   "error": 0.04
  }
 ]
}

---

{
 "reactant": "C/C=C\\O/C(=N\\C)NO",
 "reactions_ev": [
  {
   "product": "C/C=C\\O/C(=N\\O)NC",
   "reaction_energy": -0.15,
   "error": 0.03,
   "type": "[1,3] hydrogen shift"
  },
  {
   "product": "C/C=C\\O.CN=C=[NH+][O-]",
   "reaction_energy": 2.27,
   "error": 0.03
  },
  {
   "product": "CCC=O.CN=C=NO",
   "reaction_energy": 0.71,
   "error": 0.03
  },
  {
   "product": "CCC1O/C(=N\\C)N1O",
   "reaction_energy": -0.07,
   "error": 0.03
  },
  {
   "product": "C/C=C\\O.CN=C=NO",
   "reaction_energy": 1.07,
   "error": 0.03
  },
  {
   "product": "C=CC.C=NC(=O)NO",
   "reaction_energy": 0.02,
   "error": 0.03,
   "type": "loss of propene"
  }
 ]
}

---

{
 "reactant": "C=C/C=C/N=N.C=CC(F)P",
 "reactions_ev": [
  {
   "product": "C=C[C@@H]1C=NNC[C@@H]1[C@@H](F)P",
   "reaction_energy": -1.64,
   "error": 0.03,
   "type": "[4+2] cycloaddition"
  }
 ]
}

---

{
 "reactant": "N#CCN1OS1.O=C1SN2C(=O)CN12",
 "reactions_ev": [
  {
   "product": "O=C1SN2N1CC2(O)N=C=CN1OS1",
   "reaction_energy": 0.99,
   "error": 0.04,
   "type": "addition"
  }
 ]
}

---

{
 "reactant": "[SiH3]C1=NCC1(Cl)Br",
 "reactions_ev": [
  {
   "product": "C=N/C([SiH3])=C(/Cl)Br",
   "reaction_energy": -0.09,
   "error": 0.02,
   "type": "ring opening"
  },
  {
   "product": "[C-]#[N+]CC([SiH3])(Cl)Br",
   "reaction_energy": -0.21,
   "error": 0.02
  },
  {
   "product": "[SiH2]=C1NCC1(Cl)Br",
   "reaction_energy": 0.99,
   "error": 0.02,
   "type": "[1,3] hydrogen shift"
  },
  {
   "product": "Br.[SiH3]C1=NC=C1Cl",
   "reaction_energy": 2.15,
   "error": 0.02,
   "type": "loss of hydrogen bromide"
  }
 ]
}

---

{
 "reactant": "C=C(O)C(F)N(N)/C=C/Cl",
 "reactions_ev": [
  {
   "product": "N/N=C/C(Cl)C/C(O)=C/F",
   "reaction_energy": -0.4,
   "error": 0.03,
   "type": "[3,3] sigmatropic shift"
  },
  {
   "product": "NN1[C@@H](CCl)CC(=O)[C@@H]1F",
   "reaction_energy": -1.22,
   "error": 0.03
  }
 ]
}

---

{
 "reactant": "CC[C@@H]1C[C@@H]1Br.O=C=CC(=S)Cl",
 "reactions_ev": [
  {
   "product": "CC[C@H]1[C@@H](Br)[C@@H]1C(=O)/C=C(\\S)Cl",
   "reaction_energy": -1.11,
   "error": 0.04,
   "type": "addition"
  },
  {
   "product": "C[C@@H](C(=O)/C=C(\\S)Cl)[C@@H]1C[C@@H]1Br",
   "reaction_energy": -0.96,
   "error": 0.04,
   "type": "addition"
  },
  {
   "product": "O=C(/C=C(\\S)Cl)CC[C@@H]1C[C@@H]1Br",
   "reaction_energy": -0.94,
   "error": 0.04,
   "type": "addition"
  },
  {
   "product": "C[C@@H](S/C(Cl)=C\\C=O)[C@@H]1C[C@@H]1Br",
   "reaction_energy": -0.63,
   "error": 0.04,
   "type": "addition"
  },
  {
   "product": "CC[C@]1(S/C(Cl)=C\\C=O)C[C@@H]1Br",
   "reaction_energy": -0.64,
   "error": 0.04,
   "type": "addition"
  },
  {
   "product": "O=C/C=C(/Cl)SCC[C@@H]1C[C@@H]1Br",
   "reaction_energy": -0.57,
   "error": 0.04,
   "type": "addition"
  }
 ]
}

---

{
 "reactant": "N/C(F)=C1\\CON1",
 "reactions_ev": [
  {
   "product": "N=C(F)C(=N)CO",
   "reaction_energy": -2.8,
   "error": 0.02
  },
  {
   "product": "C=C(N[O-])C(=[NH2+])F",
   "reaction_energy": 0.75,
   "error": 0.09,
   "type": "ring opening"
  }
 ]
}

---

{
 "reactant": "BC(=C=S)NC.BrC1CC=CC1",
 "reactions_ev": [
  {
   "product": "CNC(B[C@@H]1CC[C@@H](Br)C1)=C=S",
   "reaction_energy": -1.43,
   "error": 0.04,
   "type": "addition"
  },
  {
   "product": "C=CCC(Br)CBC(=C=S)NC",
   "reaction_energy": -0.74,
   "error": 0.04
  }
 ]
}